Computed reactant, transition state and product (gas phase, no zero-point energy; ±0.6 kcal/mol)

C=CC(F)CC(=O)F → C=C(F)OC/C=C\F ([3,3] sigmatropic shift)

Reactant (Å):
C -0.059 0.601 -2.083
C -0.488 0.798 -0.841
C 0.396 0.758 0.363
F 1.702 0.493 -0.007
C -0.038 -0.286 1.392
C -0.134 -1.657 0.793
O -1.086 -2.179 0.325
F 1.052 -2.293 0.825
H -0.748 0.635 -2.914
H 0.982 0.406 -2.291
H -1.535 0.989 -0.638
H 0.399 1.732 0.860
H -1.026 -0.017 1.761
H 0.674 -0.287 2.212

Transition state (Å), 55 kcal/mol above it:
C -0.321 -0.090 -1.657
C -0.454 1.017 -0.810
C 0.494 1.249 0.148
F 1.757 0.851 -0.049
C -0.106 -0.531 1.575
C 0.061 -1.385 0.517
O -0.698 -1.503 -0.477
F 1.269 -1.990 0.415
H -1.102 -0.311 -2.367
H 0.667 -0.431 -1.923
H -1.423 1.465 -0.651
H 0.416 2.009 0.910
H -1.095 -0.148 1.758
H 0.626 -0.505 2.366

Product (Å), at +33 kcal/mol:
C -0.210 -0.220 -1.331
C -0.223 1.158 -0.766
C 0.864 1.879 -0.529
F 2.093 1.423 -0.806
C -0.634 -1.335 1.941
C -0.131 -1.360 0.718
O -0.815 -1.155 -0.413
F 1.155 -1.672 0.498
H -0.830 -0.290 -2.219
H 0.801 -0.539 -1.575
H -1.174 1.601 -0.507
H 0.878 2.874 -0.112
H -1.662 -1.050 2.081
H -0.022 -1.620 2.779

Changing bonds at start, saddle and product (Å; atoms numbered as listed): C3–C5 1.53, 2.36, 4.32; C1–O7 3.82, 1.88, 1.44